Isomers, calculated energies in kcal/mol (electronic energies, gas phase; best shapes found; from a machine-learned potential, ±0.6 kcal/mol)

isomer,energy
COC(=O)C(=N)C=S,0.0
COC(=O)C(N)=C=S,1.2
COC(=O)C(=N)[C]S,43.9
COC1(O)NC1=C=S,51.8
COC1(O)C(=N)C1=S,59.0

isomer,energy
C/C=N\C(=N)ONC,0.0
C/C=C(/N=N)ONC,33.4
C/C=N/N[C]ONC,51.0
CNO[C@@]12NN1[C@H]2C,62.2

isomer,energy
C=CC(=C)C(=O)NC,0.0
C=CC(=C)/C(O)=N\C,13.8
C=C/C(C)=C(\O)N=C,18.2
C=N[C@@]1(O)C(=C)[C@H]1C,45.3

isomer,energy
CC[Si@@](Cl)(SC)[C@H](O)CS,0.0
CS[Si](C)(CCl)SCCO,10.7
CS[Si@@](C)(CCl)[C@H](O)CS,30.1

isomer,energy
c1cn[nH]n1,0.0
N#C/C=N\N,13.5
N#C[CH-][NH+]=N,32.5
N=C=CN=N,43.1
N=NC1C=N1,59.6

isomer,energy
O=C1CC(CO)P1CF,0.0
O=C=CC(CO)PCF,10.0
O[C@@]12C[C@@H](CO1)P2CF,10.3
OCC1C=C(O)P1CF,11.3
OC/C=C/C(O)=P/CF,12.1
OC/C=C\C(O)=P/CF,16.1